Calculated relative energies of isomers, kcal/mol (electronic energies, gas phase; best shapes found; machine-learned potential)

N#CC(Cl)(Cl)C(F)C(=O)Cl  0.0
N#CC(Cl)(Cl)/C(F)=C(/O)Cl  18.1 ± 0.7
[NH+]#CC(Cl)(Cl)/C(F)=C(/[O-])Cl  64.5 ± 0.7

c1ccc2occc2c1  0.0
C#Cc1ccccc1O  29.7 ± 0.4
C#CC1=CC=CCC1=O  52.1 ± 0.4
C#CC1C=CC=CC1=O  58.1 ± 0.4
C#CC1=C[C@H]2C[C@H]2C1=O  63.9 ± 0.4
C1=COC2C=CC=CC=12  93.7 ± 0.4